Computed reactions and their energies (gas phase, no zero-point energy; products apart; closed-shell steps only; from a machine-learned potential, ±0.6 kcal/mol)

From CC#CCl
* ClC1=CC1, ΔE = 18 kcal/mol


From CC#CC#CCCC#N
* C=C=NC(=C=C)C#CC, ΔE = 36 kcal/mol
* CC#CC#CCC=C=N, ΔE = 28 kcal/mol
* CC#C/C=C1\CC1C#N, ΔE = 9 kcal/mol
* C#C/C(C#CC)=N\C=C, ΔE = 29 kcal/mol
* CC#CC1=CCC=C=N1, ΔE = 34 kcal/mol


From C/C=C(\C)P(CC)CC
* C=C.CC/P=C(\C)CC, ΔE = 31 kcal/mol